Calculated reactions (gas phase, no zero-point energy; closed-shell steps only)

Start: CC/C(C)=C(/C)O

| product | barrier (kcal/mol) | kind |
|---|---|---|
| CCC(C)C(C)=O | 61.1 ± 0.3 | [1,3] hydrogen shift |
| C.C=C(C)C(C)=O | 65.0 ± 0.3 | loss of methane |
| C.CCC(C)=C=O | 90.7 ± 0.3 | loss of methane |

Start: CC1(C#CC#N)CCC1

| product | barrier (kcal/mol) | kind |
|---|---|---|
| C=CC(C)(C)C#CC#N | 80.2 ± 2.1 |  |
| C[C@@]12CC[C@@H]1C2=C=C=N | 95.8 ± 0.6 |  |
| C#CC#N.C=C1CCC1 | 97.8 ± 0.6 |  |

Start: N[C@@H](Br)[C@@]1(O)CO1

| product | barrier (kcal/mol) | kind |
|---|---|---|
| NC(Br)C(=O)CO | 43.6 ± 0.5 |  |